Loss of hydrogen sulfide, calculated (gas phase, no zero-point energy; products apart; closed-shell steps only)

(barrier, reaction energy; kcal/mol)
O=C1CNC(S)N1 | O=C1CN=CN1.S | 31.8 ± 0.5 | 6.5 ± 0.5
O=C1CNC(S)N1 | O=C1CNC=N1.S | 33.3 ± 0.5 | 12.1 ± 0.5
CC1=CC(C)(S)C=CC1 | Cc1cccc(C)c1.S | 35.8 ± 0.6 | -12.1 ± 0.7
C=NC#C[C@@H](C)[C@](C)(N)S | C=NC#CC(C)C(C)=N.S | 36.8 ± 0.7 | 14.5 ± 0.7
C[C@@](S)(Cl)[C@@H](O)S | CC(S)(Cl)C=O.S | 48.8 ± 0.5 | 12.8 ± 0.5
C[C@@](S)(Cl)[C@@H](O)S | C=C(Cl)C(O)S.S | 65.8 ± 0.5 | 22.4 ± 0.5
CC[C@@H](CN)[C@@H](C)S | C/C=C(\CC)CN.S | 68.3 ± 0.6 | 18.4 ± 0.6
C[C@@H]1SSC[C@@]1(C)S | C=C1CSSC1C.S | 68.4 ± 0.6 | 20.6 ± 0.6
CC[C@@H](CN)[C@@H](C)S | C=CC(CC)CN.S | 68.8 ± 0.6 | 20.9 ± 0.6
C[C@@H]1ONC[C@@H]1S | CC1C=CNO1.S | 73.9 ± 2.1 | 19.8 ± 0.5
C/C=C(/C)S | C=C=CC.S | 81.6 ± 0.4 | 35.7 ± 0.4
N=C(S)C(CO)CCBr | N#CC(CO)CCBr.S | 101.7 ± 2.1 | 4.4 ± 0.6